Loss of acetic acid, calculated (gas phase, electronic energies; products apart; closed-shell steps only)

(barrier, reaction energy; eV)
- CCNC(C)OC(C)=O → C=CNCC.CC(=O)O: 1.38 ± 0.03, 0.77 ± 0.03
- CC(=O)OC1C=C(C(C)C)C1 → CC(=O)O.CC(C)C1=CC=C1: 2.84 ± 0.02, 2.25 ± 0.02
- CCNC(C)OC(C)=O → C/C=N/CC.CC(=O)O: 0.88 ± 0.03, 0.58 ± 0.03
- CSC1=CC(OC(C)=O)C1 → CC(=O)O.CSC1=CC=C1: 2.61 ± 0.03, 2.24 ± 0.03
- CC(=O)OC1C=CC1 → C1=CC=C1.CC(=O)O: 2.93 ± 0.02, 2.25 ± 0.01